Loss of acetaldehyde, calculated barrier and reaction energy (gas phase, electronic energies; products apart; closed-shell steps only; ±0.6 kcal/mol)

barrier, reaction energy in kcal/mol
C/N=N/C(=C=N)C(C)O>>C/N=N/C#CN.CC=O  51  +36
C=COCC(C)(F)OC=C>>C=CO/C=C(\C)F.CC=O  56  +15
C/C(=C\F)CC(C)O>>C=C(C)CF.CC=O  48  +17
C=COCC(C)(F)OC=C>>C=CO/C=C(/C)F.CC=O  58  +15
C/N=N/C(=C=N)C(C)O>>CC=O.CNN=C=C=N  41  +34
C/C(=C\F)CC(C)O>>CC(C)=CF.CC=O  90  +14
C=COCC(C)(F)OC=C>>C=COCC(=C)F.CC=O  56  +16
C=CC(Br)(C#N)OCC>>C=CC1(Br)C=N1.CC=O  84  +44
CCO[C@@H](C)C[C@@H](C)O>>CC=O.CCOC(C)C  93  +16
C=CC(Br)(C#N)OCC>>C/C=C(/Br)C#N.CC=O  51  +2
CC(=O)[C@@H](O)C[C@H](C)S>>CC(S)CC=O.CC=O  103  +22
CCO[C@@](C)(C=O)[C@@H](Cl)CCl>>C/C(=C\O)C(Cl)CCl.CC=O  57  +10